Lowest calculated barriers found (electronic energies, gas phase; reactants and products apart; closed-shell steps only; machine-learned potential)

reactant: F[C@]12CC(=S)[C@H]1N2
product: FC1=[NH+]C=C([S-])C1
barrier: 19 ± 1 kcal/mol
reaction energy: -15 ± 1 kcal/mol

reactant: F[C@]12CC(=S)[C@H]1N2
product: N=C(F)CC1=CS1
barrier: 37 ± 1 kcal/mol
reaction energy: 1 ± 1 kcal/mol

reactant: F[C@]12CC(=S)[C@H]1N2
product: N=C(F)/C=C1\CS1
barrier: 43 ± 2 kcal/mol
reaction energy: -26 ± 1 kcal/mol

reactant: F[C@]12CC(=S)[C@H]1N2
product: C=C(S)C1N=C1F
barrier: 53 ± 1 kcal/mol
reaction energy: 6 ± 1 kcal/mol

reactant: F[C@]12CC(=S)[C@H]1N2
product: C=C([S-])C1[NH+]=C1F
barrier: 54 ± 2 kcal/mol
reaction energy: 52 ± 2 kcal/mol

reactant: F[C@]12CC(=S)[C@H]1N2
product: FC1(CC=S)C=N1
barrier: 70 ± 2 kcal/mol
reaction energy: 2 ± 1 kcal/mol

reactant: F[C@]12CC(=S)[C@H]1N2
product: FC1=[NH+][C-]=C(S)C1
barrier: 73 ± 1 kcal/mol
reaction energy: 18 ± 1 kcal/mol

---

reactant: C=COC1C(=S)/C1=C\O
product: C=COC1C(S)=C1C=O
barrier: 14 ± 1 kcal/mol
reaction energy: -3 ± 1 kcal/mol

---

reactant: CN1O[C@](N)(CCl)C[C@H]1O
product: CNC(=O)CC(=O)CCl.N
barrier: 57 ± 1 kcal/mol
reaction energy: -37 ± 1 kcal/mol

reactant: CN1O[C@](N)(CCl)C[C@H]1O
product: CN(O)C(O)CC(=N)CCl
barrier: 58 ± 1 kcal/mol
reaction energy: 11 ± 1 kcal/mol

reactant: CN1O[C@](N)(CCl)C[C@H]1O
product: CN(O)C(O)C/C(N)=C\Cl
barrier: 59 ± 1 kcal/mol
reaction energy: 14 ± 1 kcal/mol

reactant: CN1O[C@](N)(CCl)C[C@H]1O
product: C=N[C@H](O)C[C@](N)(O)CCl
barrier: 64 ± 1 kcal/mol
reaction energy: -24 ± 1 kcal/mol

---

reactant: C=C(O)/C=N\C.F[C@H]1CS[C@@H]1Cl
product: C/N=C\C(C)(O)[S+]1[CH-]C(F)C1Cl
barrier: 47 ± 1 kcal/mol
reaction energy: 36 ± 1 kcal/mol